Isomers by computed energy, kcal/mol (gas phase, electronic energies; best shapes found; from a machine-learned potential)

| isomer | energy |
|---|---|
| CCC1=C(O)OC(CNC)C1 | 0.0 |
| CCC(=C=O)CC(O)CNC | 7.2 ± 0.8 |
| CNCC(O)CC1(C=O)CC1 | 8.3 ± 0.8 |

---

| isomer | energy |
|---|---|
| CCO/C(=N/S)[SiH2]C(C)=N | 0.0 |
| C=C1NSNC(OCC)[SiH2]1 | 8.3 ± 2.1 |
| C=C(N)[SiH2]C(N=S)OCC | 24.0 ± 2.1 |
| CCOC(N=S)[SiH2]C(C)=N | 25.4 ± 2.1 |

---

| isomer | energy |
|---|---|
| C=C=C(N)/C(C)=C/[SiH2]Cl | 0.0 |
| C=C1C(N)=C(CCl)C1[SiH3] | 30.4 ± 0.6 |
| C=C=C(N)/C(=C/[SiH3])CCl | 40.3 ± 0.6 |
| CC1=C(N)C1(C=[SiH2])CCl | 71.0 ± 0.6 |

---

| isomer | energy |
|---|---|
| CC1=NCC/C(=N\CCl)CC1 | 0.0 |
| C=NC1(C)CCC(=C)N1CCl | 2.5 ± 0.8 |
| C=NC(=C)CC/C(C)=N/CCl | 19.8 ± 0.8 |
| C=CCCC(C)(N=C)/N=C/Cl | 22.6 ± 0.8 |
| C=NC1(C)CC=C([CH2-])[NH+]1CCl | 66.7 ± 0.8 |
| [CH-]=C1CCC(C)(N=C)[NH+]1CCl | 78.2 ± 0.8 |

---

| isomer | energy |
|---|---|
| COSC(=O)CC1CS1 | 0.0 |
| C=CCSC(=O)SOC | 1.0 ± 0.6 |
| COSC(=O)/C=C/CS | 2.1 ± 0.6 |
| COSC(=O)C/C=C/S | 3.1 ± 0.6 |
| COS/C(O)=C/C1CS1 | 14.2 ± 0.6 |

---

| isomer | energy |
|---|---|
| O=C=NC1CCSC1 | 0.0 |
| O/C=N\C1C=CSC1 | 21.4 ± 0.6 |
| O=CC1CSCC=N1 | 24.2 ± 0.6 |
| O=CN1[C@H]2CSC[C@H]21 | 26.5 ± 0.6 |

---

| isomer | energy |
|---|---|
| CC(=O)C(S)C=C=O | 0.0 |
| CC(O)(C=S)C=C=O | 10.0 ± 0.6 |
| CC1=C(C(=O)O)C1S | 17.0 ± 0.6 |
| C[C@]1(O)C(=C=O)[C@@H]1S | 28.1 ± 0.6 |
| CC(=O)C(S)C#CO | 30.9 ± 0.6 |
| CC(O)(C#CO)C=S | 42.5 ± 0.6 |
| C=C(O)C(S)C#CO | 43.8 ± 0.6 |

---

| isomer | energy |
|---|---|
| COC1(O)COC(=O)C1 | 0.0 |
| O=C1COC(O)(CO)C1 | 3.4 ± 0.4 |
| CO/C(O)=C/C(=O)CO | 16.9 ± 0.4 |
| COC(O)(C=C=O)CO | 29.9 ± 0.4 |

---

| isomer | energy |
|---|---|
| C=C(F)/C(C)=C(\C)F | 0.0 |
| C=C(F)/C(C)=C(/C)F | 1.4 ± 0.6 |
| CC1=C(F)CC1(C)F | 3.5 ± 0.6 |
| C/C(F)=C1/CC1(C)F | 19.4 ± 0.6 |

---

| isomer | energy |
|---|---|
| C/C=C(/C)C=O | 0.0 |
| C=CC(C)C=O | 5.6 ± 0.2 |
| C=C/C(C)=C\O | 8.5 ± 0.2 |
| C=C1[C@H](C)[C@H]1O | 34.5 ± 0.2 |